Isomers by computed energy, eV (gas phase, electronic energies; best shapes found; machine-learned potential)

isomer,energy
N=C1CCCCC1,0.00
CCCCCC#N,0.10 ± 0.02
NC1=CCCCC1,0.12 ± 0.02
C=CCCC(=C)N,1.06 ± 0.02
C=CCCCC=N,1.11 ± 0.02

---

isomer,energy
NC(S)C(=O)O,0.00
NC(O)C(=O)S,0.36 ± 0.02
N[C@@H]1O[C@@]1(O)S,1.47 ± 0.02

---

isomer,energy
CNC(C)=C=C(C#CS)C=O,0.00
CN/C(C)=C1/OC=C1C#CS,0.48 ± 0.03
CN/C(C)=C1/OC=C1C1=CS1,1.24 ± 0.03
C/N=C(\C)[C-]1[O+]=CC1C#CS,2.34 ± 0.09

---

isomer,energy
CC/N=C(\C)CCC=O,0.00
CC/N=C(/C)CCC=O,0.11 ± 0.03
C=CON(CC)C(=C)C,2.32 ± 0.03

---

isomer,energy
C=C=C(Cl)CN=C,0.00
C#CC(Cl)CN=C,0.04 ± 0.02
C=NCCC#CCl,0.21 ± 0.02
ClC1=C=CCNC1,0.27 ± 0.02

---

isomer,energy
CC[C@H]1[C@H](C=O)CC[C@@H]1S,0.00
CCC1=CO[C@H](S)[C@H]1CC,0.52 ± 0.03
CC/C(=C\S)C(C=O)CC,0.63 ± 0.03
CC[C@@H](C=O)[C@@H](C=S)CC,0.72 ± 0.03
CC/C(=C/O)C(C=S)CC,0.99 ± 0.03
CC/C(=C\O)C(C=S)CC,0.99 ± 0.03
CC/C=C\OS/C=C/CC,1.79 ± 0.03